Isomers by computed energy, kJ/mol (gas phase, no zero-point energy; best shapes found; ±3 kJ/mol)

isomer,energy
C[C@@H]1CNC(F)(F)[C@H]1PN,0
CC1(C)NC(F)(F)C1PN,62
CC(C)(CPN)N=C(F)F,75
CC1(C)C=[PH](N)C(F)(F)N1,132
CC1(C)[CH-]C(F)(F)[NH+]1PN,290